Calculated relative energies of isomers, eV (electronic energies, gas phase; best shapes found; machine-learned potential, ±0.03 eV)

| isomer | energy |
|---|---|
| CCCc1nccc(=O)o1 | 0.00 |
| C/C=C/C(=O)N/C=C\C=O | 0.48 |
| CC/C=C1/NC=CC(=O)O1 | 0.62 |
| CC/C=C1/N=CC=C(O)O1 | 1.20 |

---

| isomer | energy |
|---|---|
| N=NC(S)N=O | 0.00 |
| N=NC1SN1O | 0.15 |
| N=N[CH-]/[S+]=N\O | 0.80 |